Computed activation energies (gas phase, no zero-point energy; relative to separate molecules; closed-shell steps only)

reaction, barrier (kcal/mol)
CC#CCN=C=O.CO>>CC#CC/N=C(/O)OC,43 ± 1
CC#CCN=C=O.CO>>CC#CCN(C=O)CO,64 ± 1
CC#CCN=C=O.CO>>CC#CC(C)N=C=O.O,87 ± 2
CO.O=C=NCCF>>COC(=O)NCCF,31 ± 1
CO.O=C=NCCF>>OC/C(O)=N\CCF,80 ± 1
CO.COCN=C=O>>COC/N=C(/O)OC,42 ± 1
CO.COCN=C=O>>COC/N=C(\O)OC,42 ± 1
CN=[N+]=[N-].Nc1ccc(CN=C=O)cc1>>CN1N=N[C@]2(CN=C=O)C=CC(N)=C[C@H]12,33 ± 1
COO.O=C=NCC1CO1>>COOCC(O)CN=C=O,48 ± 1
COO.O=C=NCC1CO1>>O=C(COO)NCC1CO1,88 ± 1
C=COC.O=C=NCC(F)(F)F>>COCCC(=O)/N=C\C(F)(F)F,38 ± 1
C=COC.O=C=NCC(F)(F)F>>COC(C)C(=O)/N=C/C(F)(F)F,44 ± 1
C=COC.O=C=NCC(F)(F)F>>CO/C=C\C(O)=N\CC(F)(F)F,55 ± 1
C=COC.O=C=NCC(F)(F)F>>CO[C@H](C)[C@@H](N=C=O)C(F)(F)F,74 ± 1
C=COC.O=C=NCC(F)(F)F>>COC(CCC(F)(F)F)N=C=O,88 ± 1